Computed reactions, easiest found (electronic energies, gas phase; products apart; closed-shell steps only)

reaction, barrier, reaction energy (kcal/mol)
CCCC(N)(F)NCN -> CCCC(=N)NCN.F | 18.3 ± 0.6 | 5.4 ± 0.6
CCCC(N)(F)NCN -> CCC/C(N)=N/CN.F | 27.7 ± 0.6 | 7.3 ± 0.6
CCCC(N)(F)NCN -> C=NC(N)(F)CCC.N | 54.9 ± 0.6 | 14.5 ± 0.6
CCCC(N)(F)NCN -> C=N.CCCC(N)(N)F | 65.5 ± 0.6 | 16.9 ± 0.6
CCCC(N)(F)NCN -> CC/C=C(\N)NCN.F | 75.2 ± 0.6 | 16.6 ± 0.6
CO[C@]1(C)C[C@H](C)[C@H]1C -> C=C1C[C@H](C)[C@H]1C.CO | 70.9 ± 0.4 | 21.7 ± 0.4
CO[C@]1(C)C[C@H](C)[C@H]1C -> CC1=C[C@H](C)[C@H]1C.CO | 72.7 ± 0.4 | 22.0 ± 0.4
CO[C@]1(C)C[C@H](C)[C@H]1C -> C=CC(C)C(C)(C)OC | 77.0 ± 2.0 | 1.8 ± 0.4
CO[C@]1(C)C[C@H](C)[C@H]1C -> C=C(CC(C)CC)OC | 96.3 ± 0.4 | -2.5 ± 0.4